Reactions found by calculation (gas phase, no zero-point energy; reactants and products apart)

reactant: O=[C:1](Cc1ccc(C(F)(F)F)cc1)[Cl:2].[NH3:3]
product: O=[C:1](Cc1ccc(C(F)(F)F)cc1)[NH2:3].[ClH:2]
bonds: broken C1-Cl2, N3-H4; formed C1-N3, Cl2-H4
barrier: 10.0 ± 1.1 kcal/mol
reaction energy: -10.6 ± 1.1 kcal/mol

reactant: FC(F)(F)c1ccc(C[C:1](Cl)=[O:2])cc1.[NH3:3]
product: FC(F)(F)c1ccc(C[C:1](Cl)([OH:2])[NH2:3])cc1
bonds: broken N3-H4; formed C1-N3, O2-H4
barrier: 32.2 ± 1.1 kcal/mol
reaction energy: -5.5 ± 1.1 kcal/mol

reactant: O=C(Cl)C[c:1]1cc[c:2](C(F)(F)F)cc1.[NH3:3]
product: O=C(Cl)C[C@H:1]1C=C[C@:2](C(F)(F)F)([NH2:3])C=C1
bonds: broken N3-H4; formed C1-H4, C2-N3
barrier: 57.4 ± 1.1 kcal/mol
reaction energy: 17.8 ± 1.1 kcal/mol

reactant: O=C(Cl)Cc1ccc(C(F)(F)F)[cH:2][cH:1]1.[NH3:3]
product: O=C(Cl)CC1=CC=C(C(F)(F)F)[CH:2]([NH2:3])[CH2:1]1
bonds: broken N3-H4; formed C1-H4, C2-N3
barrier: 63.9 ± 1.1 kcal/mol
reaction energy: 14.8 ± 1.1 kcal/mol

reactant: O=C(Cl)C[c:1]1ccc(C(F)(F)F)c[cH:2]1.[NH3:3]
product: O=C(Cl)C[C@@H:1]1C=CC(C(F)(F)F)=C[C@H:2]1[NH2:3]
bonds: broken N3-H4; formed C1-H4, C2-N3
barrier: 67.8 ± 1.1 kcal/mol
reaction energy: 18.0 ± 1.1 kcal/mol

---

reactant: CNC(F)(C(=O)[CH:2]=[O:3])[PH2:1]
product: CN[C@]1(F)C(=O)[C@@H:2]([OH:3])[PH:1]1
bonds: broken P1-H4; formed P1-C2, O3-H4
barrier: 42.6 ± 2.1 kcal/mol
reaction energy: -6.2 ± 0.6 kcal/mol

reactant: CN[C:1](C(=O)C=O)([F:2])[PH2:3]
product: CN[C:1](C(=O)C=O)=[PH:3].[FH:2]
bonds: broken C1-F2, P3-H4; formed F2-H4
barrier: 45.0 ± 0.6 kcal/mol
reaction energy: -0.5 ± 0.6 kcal/mol

reactant: C[NH:1][C:2](P)(C(=O)C=O)[F:3]
product: C/[N:1]=[C:2](/P)C(=O)C=O.[FH:3]
bonds: broken N1-H4, C2-F3; formed F3-H4
barrier: 52.4 ± 0.7 kcal/mol
reaction energy: 12.3 ± 0.6 kcal/mol

reactant: CNC(F)([PH2:1])[C:2](C=O)=[O:3]
product: CN[C@@]1(F)[PH:1][C@@:2]1(C=O)[OH:3]
bonds: broken P1-H4; formed P1-C2, O3-H4
barrier: 54.3 ± 2.1 kcal/mol
reaction energy: 0.8 ± 0.6 kcal/mol

reactant: CN[C:1](F)([PH2:2])[C:3](=O)C=O
product: CN[C:1](F)=[PH:2].O=C[CH:3]=O
bonds: broken C1-C3, P2-H4; formed C3-H4
barrier: 62.9 ± 0.6 kcal/mol
reaction energy: 17.7 ± 0.6 kcal/mol

---

reactant: CC[OH:3].C[C:1](=O)[Cl:2]
product: CC[O:3][C:1](C)=O.[ClH:2]
bonds: broken C1-Cl2, O3-H4; formed C1-O3, Cl2-H4
barrier: 15.0 ± 0.5 kcal/mol
reaction energy: -13.0 ± 0.5 kcal/mol

reactant: CC[OH:3].C[C:1](Cl)=[O:2]
product: CC[O:3][C:1](C)(Cl)[OH:2]
bonds: broken O3-H4; formed C1-O3, O2-H4
barrier: 35.7 ± 0.5 kcal/mol
reaction energy: -7.5 ± 0.5 kcal/mol

---

reactant: CN(C)C[C:1](Cl)=[O:2].[N+](=[CH2:3])=[N-:4]
product: CN(C)C[C:1]1(Cl)[O:2][N:4]=N[CH2:3]1
bonds: formed C1-C3, O2-N4
barrier: 13.6 ± 0.7 kcal/mol
reaction energy: -3.7 ± 0.7 kcal/mol

reactant: CN(C)C[C:1](Cl)=[O:2].[N+](=[CH2:3])=[N-:4]
product: CN(C)C[C:1]1(Cl)[O:2][CH2:3]N=[N:4]1
bonds: formed C1-N4, O2-C3
barrier: 21.4 ± 0.7 kcal/mol
reaction energy: -15.9 ± 0.7 kcal/mol

reactant: CN(C)C[C:1](Cl)=[O:2].[N+](=[CH2:3])=[N-:4]
product: CN(C)C[C:1](Cl)([OH:2])[N-:4][N+]#[CH:3]
bonds: broken C3-H5; formed C1-N4, O2-H5
barrier: 45.2 ± 0.7 kcal/mol
reaction energy: 20.0 ± 0.7 kcal/mol

reactant: C=[N+]=[N-:2].CN(C)[CH2:1]C(=O)Cl
product: C=N[NH:2][CH:1](C(=O)Cl)N(C)C
bonds: broken C1-H3; formed C1-N2, H3-N2
barrier: 50.4 ± 2.1 kcal/mol
reaction energy: -14.6 ± 0.7 kcal/mol